Lowest calculated barriers found (gas phase, no zero-point energy; reactants and products apart; from a machine-learned potential)

Start: O=C[C@]1(O)C(=O)[C@H]1O

| product | barrier (kcal/mol) | reaction energy (kcal/mol) | kind |
|---|---|---|---|
| O=C/C(O)=C/O.[C-]#[O+] | 20.0 ± 2.0 | -42.0 ± 0.3 | retro-[2+1] cycloaddition |

* * *

Start: C/C=C(CCl)\C(P)=C/N

| product | barrier (kcal/mol) | reaction energy (kcal/mol) | kind |
|---|---|---|---|
| CC/C(CCl)=C(/P)C=N | 36.4 ± 0.6 | 5.9 ± 0.6 | [1,5] hydrogen shift |

* * *

Start: CCC(=C=NC1[BH2-][SH+]1)NO

| product | barrier (kcal/mol) | reaction energy (kcal/mol) | kind |
|---|---|---|---|
| CCC(/C=N/C1[BH2-][SH+]1)=[NH+]/[O-] | 26.1 ± 0.8 | -18.5 ± 0.7 | [1,4] hydrogen shift |
| CCC(=C=[NH+]C1[BH2-][SH+]1)N[O-] | 27.8 ± 0.7 | 12.8 ± 0.8 | [1,5] hydrogen shift |
| CCC(=C=[NH+]C1[BH2-]S1)NO | 28.1 ± 0.7 | 3.0 ± 0.7 | [1,3] hydrogen shift |
| CCC(/C=N/C1[BH2-][SH+]1)=N\O | 45.3 ± 0.7 | -29.1 ± 0.7 | [1,3] hydrogen shift |

* * *

Start: CC1CSN1N.O=c1o[nH]cc1O

| product | barrier (kcal/mol) | reaction energy (kcal/mol) | kind |
|---|---|---|---|
| C[C@H]1CSN1N[C@@]1(O)ONC=C1O | 44.6 ± 0.9 | 4.0 ± 0.9 | addition |
| C[C@H]1CSN1N[C@H]1NOC(=O)[C@@H]1O | 59.6 ± 0.9 | -10.6 ± 0.9 | addition |

* * *

Start: C[Si@H]1CN=CO[C@@H]1N

| product | barrier (kcal/mol) | reaction energy (kcal/mol) | kind |
|---|---|---|---|
| C[SiH](C=N)C/N=C\O | 40.4 ± 0.6 | 9.2 ± 0.6 |  |
| C[SiH](C=N)CNC=O | 44.3 ± 0.6 | -8.3 ± 0.6 |  |
| C=NC[SiH](C)C(N)=O | 68.7 ± 0.6 | -11.1 ± 0.6 |  |

* * *

Start: N#CN1NO1.N=C=C=O

| product | barrier (kcal/mol) | reaction energy (kcal/mol) | kind |
|---|---|---|---|
| N#CC(=O)C(=N)N1NO1 | 0.6 ± 0.7 | -61.5 ± 0.7 | addition |